Calculated reactions (gas phase, no zero-point energy; products apart; from a machine-learned potential, ±0.7 kcal/mol)

reactant: CSCC(C)(C)[CH:2]([NH:1]C)[F:3]
product: CSCC(C)(C)/[CH:2]=[N:1]/C.[FH:3]
bonds: broken N1-H4, C2-F3; formed F3-H4
barrier: 39 kcal/mol
reaction energy: 13 kcal/mol